Calculated reaction path (electronic energies, gas phase; ±0.9 kcal/mol)

COS(=O)(=O)OCc1ccccc1 → COS(=O)O.O=Cc1ccccc1

Reactant (Å):
C -0.311 -0.026 0.472
O -0.452 0.645 -0.819
S -1.883 1.037 -1.273
O -2.805 -0.013 -1.010
O -1.770 1.577 -2.574
O -2.136 2.193 -0.232
C -3.450 2.782 -0.313
C 0.975 -0.785 0.446
C 2.061 -0.362 1.205
C 3.256 -1.076 1.177
C 3.368 -2.210 0.383
C 2.284 -2.633 -0.383
C 1.091 -1.926 -0.348
H -0.313 0.742 1.241
H -1.168 -0.684 0.599
H -3.450 3.582 0.418
H -4.202 2.037 -0.069
H -3.612 3.181 -1.311
H 1.974 0.526 1.817
H 4.096 -0.743 1.770
H 4.296 -2.761 0.356
H 2.370 -3.515 -1.001
H 0.247 -2.250 -0.941

Transition state (Å), 81.3 kcal/mol above it:
C 0.068 0.658 0.265
O -0.225 1.005 -1.245
S -1.694 0.790 -1.010
O -2.052 -0.639 -0.512
O -2.411 0.951 -2.222
O -2.243 1.823 0.021
C -3.395 2.614 -0.402
C 1.103 -0.377 0.310
C 1.965 -0.413 1.417
C 2.907 -1.420 1.557
C 3.024 -2.415 0.588
C 2.184 -2.385 -0.518
C 1.231 -1.382 -0.657
H 0.360 1.604 0.705
H -1.468 -0.729 0.275
H -3.625 3.210 0.474
H -4.222 1.961 -0.659
H -3.125 3.238 -1.244
H 1.894 0.364 2.167
H 3.564 -1.421 2.416
H 3.765 -3.195 0.693
H 2.268 -3.147 -1.281
H 0.590 -1.376 -1.529

Product (Å), at 7.1 kcal/mol:
C 1.108 1.094 -1.126
O 0.304 0.682 -1.941
S -2.535 1.044 -0.327
O -2.330 -0.119 -1.442
O -3.298 2.095 -0.956
O -3.523 0.194 0.605
C -4.848 -0.045 0.090
C 1.938 0.237 -0.270
C 2.791 0.832 0.659
C 3.574 0.037 1.490
C 3.503 -1.347 1.381
C 2.648 -1.944 0.453
C 1.861 -1.154 -0.370
H 1.247 2.179 -0.987
H -1.456 0.034 -1.842
H -5.410 -0.452 0.924
H -4.805 -0.759 -0.728
H -5.287 0.889 -0.248
H 2.838 1.911 0.731
H 4.233 0.492 2.215
H 4.120 -1.967 2.017
H 2.601 -3.021 0.374
H 1.187 -1.592 -1.094

Changing bonds at start, saddle and product (Å; atoms numbered as listed): C1-H15 1.09, 2.07, 2.87; O2-S3 1.55, 1.50, 3.29; O4-H15 2.39, 0.98, 0.97


COCCOS(=O)(=O)OC → C=COC.COS(=O)(=O)O

Reactant (Å):
C -1.014 0.314 -0.140
O -0.333 -0.308 0.983
S 0.636 -1.475 0.669
O 1.321 -1.788 1.863
O 1.358 -1.220 -0.530
O -0.445 -2.582 0.366
C 0.110 -3.862 0.000
C -0.292 1.557 -0.578
O -0.424 2.522 0.435
C 0.251 3.715 0.107
H -1.093 -0.400 -0.957
H -2.001 0.557 0.240
H 0.742 -3.754 -0.876
H 0.675 -4.267 0.836
H -0.744 -4.491 -0.221
H -0.749 1.909 -1.512
H 0.759 1.330 -0.775
H -0.181 4.180 -0.784
H 1.314 3.530 -0.073
H 0.143 4.388 0.951

Transition state (Å), 44.5 kcal/mol above it:
C -1.892 0.708 0.389
O -0.867 -0.763 1.480
S 0.374 -1.300 0.932
O 1.304 -1.822 1.866
O 0.961 -0.326 -0.013
O -0.151 -2.492 0.030
C 0.873 -3.372 -0.464
C -0.984 1.458 -0.353
O -0.553 2.640 0.225
C 0.650 3.116 -0.361
H -2.448 -0.079 -0.094
H -2.193 1.015 1.377
H 1.633 -2.805 -0.999
H 1.322 -3.912 0.364
H 0.370 -4.053 -1.139
H -1.150 1.492 -1.433
H -0.080 0.602 -0.293
H 0.495 3.355 -1.416
H 1.448 2.378 -0.270
H 0.921 4.018 0.175

Product (Å), at 5.3 kcal/mol:
C -1.884 0.969 -0.172
O -0.948 -1.178 2.255
S 0.222 -1.612 1.594
O 1.373 -2.052 2.286
O 0.714 -0.493 0.612
O -0.255 -2.735 0.606
C 0.787 -3.441 -0.094
C -1.024 1.779 -0.794
O -0.402 2.793 -0.158
C 0.723 3.318 -0.850
H -2.393 0.207 -0.741
H -2.114 1.085 0.876
H 1.377 -2.745 -0.686
H 1.419 -3.964 0.616
H 0.268 -4.141 -0.739
H -0.792 1.672 -1.850
H -0.064 0.007 0.284
H 0.456 3.587 -1.872
H 1.540 2.595 -0.859
H 1.032 4.206 -0.311

Bond lengths, start to saddle to product (Å; atoms in order): C1-O2 1.45, 2.10, 3.37; C8-H17 1.09, 1.25, 2.29; O5-H17 2.63, 1.42, 0.98